Calculated reactions, lowest barriers found (gas phase, no zero-point energy; reactants and products apart; closed-shell steps only; from a machine-learned potential)

product, reaction energy, barrier (kcal/mol)

Start: CC(=O)C(C)(O)C(F)=C=NO
CC(=O)C(C)=O.ONC#CF	46.3 ± 0.8	54.9 ± 0.8
CC(=O)C(C)(O)/C(F)=C/N=O	-6.8 ± 0.8	57.2 ± 0.8  ([1,3] hydrogen shift)
CC(=O)[C@]1(C)O[C@]1(F)/C=N/O	-12.7 ± 0.8	62.8 ± 0.8
C/C(O)=C(F)/C=N\O.C=C=O	3.3 ± 0.8	66.4 ± 0.8  (loss of ketene)
C=C1OC(NO)=C(F)C1(C)O	-0.2 ± 0.8	70.4 ± 0.8
C.CC(=O)C(F)=C=NO.[C-]#[O+]	14.7 ± 0.8	74.8 ± 0.8
C.CC(=O)C(=O)C(F)=C=NO	15.2 ± 0.8	94.4 ± 0.8  (loss of methane)
Start: C[C@H]1N[Si@H]1C.N=C=C1NC1=O
C[C@H]1N[Si@]1(C)OC1=C(C=N)N1	-35.1 ± 0.8	25.4 ± 0.8  (addition)
Start: FC1CON1SN=S
[O-]CC(F)/N=[S+]\N=S	17.3 ± 2.1	21.2 ± 2.1  (ring opening)
[O-]CC(F)/N=[S+]/N=S	18.8 ± 2.1	24.0 ± 2.1  (ring opening)
FC1=NOC1.S=NS	15.5 ± 2.1	43.2 ± 2.1
FC1CON=[S+]N1[S-]	-1.9 ± 2.1	50.0 ± 2.1  ([1,3] shift of a group)
[O-]N1[S+]=NSCC1F	-15.5 ± 2.1	55.1 ± 2.1  ([1,5] shift of a group)
Start: C=C(C)/N=C1\CCC(O)=C1C
CC1=C(O)CCC1N=C1CC1	33.2 ± 0.8	81.1 ± 2.2
C=C(C)/N=C(\CC)C(C)=C=O	16.2 ± 0.8	85.8 ± 0.8
Start: NC[C@H]1C(=O)[C@@H]1C(=O)Cl
NC/C=C/C(=O)Cl.[C-]#[O+]	-19.0 ± 0.6	16.5 ± 0.6  (retro-[2+1] cycloaddition)
NCC(=C=O)/C=C(\O)Cl	-1.5 ± 0.6	27.0 ± 0.6
N/C=C/C(O)=C\C(=O)Cl	-29.1 ± 0.6	37.9 ± 0.6
Start: C=C1CCNC=C1S
CC1=C([S-])C=[NH+]CC1	15.4 ± 0.6	38.1 ± 0.6  ([1,4] hydrogen shift)
C=C1CCN[C@H]2S[C@@H]12	5.5 ± 0.6	44.3 ± 0.6
C=C1CCNCC1=S	7.8 ± 0.6	61.2 ± 0.6  ([1,3] hydrogen shift)
CC1=C(S)C=NCC1	-0.6 ± 0.6	70.1 ± 0.6  ([1,5] hydrogen shift)
C=N/C=C(/S)C(=C)C	23.6 ± 0.6	106.1 ± 0.6